Loss of hydrogen chloride, calculated barrier and reaction energy (electronic energies, gas phase; products apart; closed-shell steps only; ±0.6 kcal/mol)

barrier, reaction energy in kcal/mol
NC1(Cl)CSNC(=O)O1 | Cl.N=C1CSNC(=O)O1 | 21.6 | +9.0
CC(C)(Cl)O[BH2-]/C=[N+](\O)[SiH3] | C=C(C)O[BH2-]/C=[N+](\O)[SiH3].Cl | 24.1 | +22.0
CC[C@]1(C(=O)Cl)OCO[C@H]1O | CC[C@]12OCO[C@H]1OC2=O.Cl | 33.7 | +10.2
CC1=CC[C@H](C=S)[C@@]1(C)Cl | CC1=C(C)C(C=S)C=C1.Cl | 36.2 | +15.4
C=C=C(Br)C(P)(Cl)OCC | C#C/C(Br)=C(\P)OCC.Cl | 37.5 | +16.7
C=C=C(CS)C(=O)Cl | C=C=C1CSC1=O.Cl | 37.8 | +11.5
C[C@](S)(Cl)C[C@H]1CC12CC2 | CC(=S)CC1CC12CC2.Cl | 41.1 | +14.0
ClC1(Cl)CCC12CCCOC2 | Cl.ClC1=CCC12CCCOC2 | 54.3 | +15.4
CC(Cl)C/C=[NH+]\[c-]1nnnn1 | C/C=C/C=[NH+]\[c-]1nnnn1.Cl | 58.8 | +14.0
C=C[C@]1([C@@H](C)Cl)CO1 | C=CC1(C=C)CO1.Cl | 60.5 | +20.5
ClC=C=CC1CN1 | C#C/C=C1\CN1.Cl | 62.5 | +22.9
COCC(Cl)C#N | CO/C=C\C#N.Cl | 64.8 | +6.8
C=CC(C)/C(Cl)=C/C | C=CC(C)=C=CC.Cl | 64.9 | +25.7
CC/C(Cl)=C(\C)F | CC=C=C(C)F.Cl | 76.6 | +31.3
C[C@]1(Cl)[C@@H](F)[C@]1(N)CCl | C[C@]1(CCl)C(=N)[C@@H]1F.Cl | 85.8 | +26.0